Lowest calculated barriers found (electronic energies, gas phase; products apart; closed-shell steps only)

# NN=C=C=NC1=C(N)C1
1. NN=C=C/N=C1C=C\1N; activation energy 45.9 ± 0.6 kcal/mol   ΔE -17.3 ± 0.6 kcal/mol
2. N/N=C1/[C]N=C2CC21N; activation energy 47.3 ± 0.9 kcal/mol   ΔE 14.0 ± 2.1 kcal/mol
3. N=CCC#[N+][C-]=C=NN; activation energy 71.4 ± 2.1 kcal/mol   ΔE -3.7 ± 0.7 kcal/mol
4. CC(=C=N)N=C=C=NN; activation energy 77.5 ± 0.7 kcal/mol   ΔE -25.1 ± 0.7 kcal/mol
# CBO[SiH](C)F
1. BO[Si](C)(C)F; activation energy 57.0 ± 0.5 kcal/mol   ΔE -0.2 ± 0.4 kcal/mol
2. C[SiH2]OB(C)F; activation energy 59.8 ± 0.5 kcal/mol   ΔE 1.0 ± 0.4 kcal/mol
3. CB(C)O[SiH2]F; activation energy 61.5 ± 0.4 kcal/mol   ΔE 1.9 ± 0.4 kcal/mol
# CS/N=C/C(C)=C=O
1. CSN1C=C(C)C1=O; activation energy 18.7 ± 0.6 kcal/mol   ΔE 9.1 ± 0.6 kcal/mol
# CSC1=CC=C(C=N)C1
1. CSC1=CC(C=N)C=C1; activation energy 33.5 ± 0.6 kcal/mol   ΔE 7.6 ± 0.6 kcal/mol
2. CSC1C=CC(C=N)=C1; activation energy 34.4 ± 0.6 kcal/mol   ΔE 7.2 ± 0.6 kcal/mol
3. CSC1C=CC(=C=N)C1; activation energy 79.3 ± 0.6 kcal/mol   ΔE 14.3 ± 0.6 kcal/mol
# C#CN(C)O/C(C)=N/NC
1. CN=C=CN(NC)C(C)=O; activation energy 14.5 ± 0.7 kcal/mol   ΔE -65.3 ± 0.7 kcal/mol
2. C#CN(C)N(NC)C(C)=O; activation energy 15.0 ± 0.7 kcal/mol   ΔE -33.7 ± 0.7 kcal/mol
# CC1=CCCC(=O)CC1
1. C=CC1(C)CCC(=C)O1; activation energy 49.3 ± 0.4 kcal/mol   ΔE 17.4 ± 0.4 kcal/mol
# ClC/C=C(/Cl)OBr
1. Br.O=C(Cl)/C=C/Cl; activation energy 10.4 ± 2.1 kcal/mol   ΔE -34.8 ± 0.5 kcal/mol
# C/C=C(\C)C[SiH](C)P
1. C=C(C)CC.C[SiH]=P; activation energy 33.5 ± 0.6 kcal/mol   ΔE 33.0 ± 0.6 kcal/mol
2. CC[C@]1(C)C[Si@@H](C)P1; activation energy 45.9 ± 2.1 kcal/mol   ΔE -3.2 ± 0.6 kcal/mol
3. C=C(C)[C@H](C)[Si@H](C)P; activation energy 51.9 ± 0.6 kcal/mol   ΔE 2.1 ± 0.6 kcal/mol
4. C[C@H]1C[Si@H](C)P[C@@H]1C; activation energy 53.9 ± 2.1 kcal/mol   ΔE -16.4 ± 0.6 kcal/mol
5. C=C(C)CC.C=[SiH]P; activation energy 57.7 ± 0.6 kcal/mol   ΔE 53.3 ± 0.6 kcal/mol
6. CC=C(C)C.C[SiH]=P; activation energy 66.6 ± 0.6 kcal/mol   ΔE 32.0 ± 0.6 kcal/mol
7. C.C/C=C(\C)C[SiH]=P; activation energy 68.9 ± 0.6 kcal/mol   ΔE 30.9 ± 0.6 kcal/mol
8. C[C@H]1C[Si@@H](C)P[C@@H]1C; activation energy 71.1 ± 0.6 kcal/mol   ΔE -16.4 ± 0.6 kcal/mol